Computed reactions and barriers (electronic energies, gas phase; reactants and products apart; closed-shell steps only; ±0.7 kcal/mol)

reactant: NCC=[C:1]=[O:2].[NH3:3].[OH2:4]
product: NCC=[C:1]([OH:2])[OH:4].[NH3:3]
bonds: broken N3-H5, O4-H6; formed C1-O4, O2-H5, N3-H6
barrier: 6.9 kcal/mol
reaction energy: -18.4 kcal/mol

reactant: CO[CH:4]=[CH2:3].O=[C:2]=[CH:1]B(O)O
product: CO[C@@H:4]1[C@H:1](B(O)O)[C:2](=O)[CH2:3]1
bonds: formed C1-C4, C2-C3
barrier: 27.3 kcal/mol
reaction energy: -16.0 kcal/mol

reactant: CO[CH:4]=[CH2:3].OB(O)[CH:1]=C=[O:2]
product: CO[CH:4]([O:2]C#[C:1]B(O)O)[CH3:3]
bonds: broken C1-H5; formed O2-C4, H5-C3
barrier: 38.1 kcal/mol
reaction energy: 10.4 kcal/mol

reactant: CO[CH:3]=[CH2:2].O=C=CB(O)[OH:1]
product: CO[CH2:3][CH2:2][O:1]B(O)C=C=O
bonds: broken O1-H4; formed O1-C2, H4-C3
barrier: 65.5 kcal/mol
reaction energy: -10.5 kcal/mol

reactant: C=[CH:3]OC.O=[C:2]=[CH:1]B(O)O
product: C=[C:3](OC)[C:2](=O)[CH2:1]B(O)O
bonds: broken C3-H4; formed C1-H4, C2-C3
barrier: 66.7 kcal/mol
reaction energy: -20.6 kcal/mol

reactant: C=CO[CH3:3].O=[C:2]=[CH:1]B(O)O
product: C=CO[CH2:3][C:2](=O)[CH2:1]B(O)O
bonds: broken C3-H4; formed C1-H4, C2-C3
barrier: 72.8 kcal/mol
reaction energy: -17.9 kcal/mol

reactant: CN(C)/[CH:2]=[CH:1]/N.[O+](=[O:3])[O-:4]
product: CN(C)[C@@H:2]1[C@@H:1](N)[O:3]O[O:4]1
bonds: formed C1-O3, C2-O4
barrier: -2.1 kcal/mol
reaction energy: -64.0 kcal/mol

reactant: COC/[CH:1]=[CH:2]\N(C)C.C[OH:3]
product: COC[CH:1]([CH2:2]N(C)C)[O:3]C
bonds: broken O3-H4; formed C1-O3, C2-H4
barrier: 60.0 kcal/mol
reaction energy: -14.4 kcal/mol